Lowest calculated barriers found (gas phase, electronic energies; reactants and products apart; closed-shell steps only)

N=C(F)C1C=C1N

| product | barrier (kcal/mol) | reaction energy (kcal/mol) |
|---|---|---|
| N=C(F)/C=C\[C]N | 28 ± 1 | +3 ± 1 |
| F.N=C=C1C=C1N | 68 ± 1 | +42 ± 1 |
| N=C1C=C1.N=CF | 76 ± 1 | +31 ± 1 |
| N=C=CCC(=N)F | 78 ± 1 | -21 ± 1 |

C#C/C=N/C(=C)SC

| product | barrier (kcal/mol) | reaction energy (kcal/mol) |
|---|---|---|
| C#CC1CC(SC)=N1 | 31 ± 1 | -2 ± 1 |
| C=C1NC=C=CCS1 | 75 ± 1 | -5 ± 1 |
| C#C/C=N/C(=[CH-])[SH+]C | 81 ± 1 | +80 ± 1 |
| C#CC1CSC(=C)N1 | 87 ± 1 | -16 ± 1 |

CC1(C)C=C(N)C(Cl)N1CF

| product | barrier (kcal/mol) | reaction energy (kcal/mol) |
|---|---|---|
| CC(C)=CC(=N)/C=N/CF.Cl | 48 ± 1 | +28 ± 1 |
| CC(C)=CC(N)(Cl)/C=N\CF | 75 ± 2 | +23 ± 1 |
| C.Cc1cc(N)c(Cl)n1CF | 75 ± 1 | +8 ± 1 |
| CC1(C)CC(=N)C(Cl)N1CF | 75 ± 1 | +2 ± 1 |
| C=C(C)/C=C(/N)C(Cl)NCF | 81 ± 1 | +17 ± 1 |
| CC1(C)[C@H]2[C@@H](N)[C@@]2(Cl)N1CF | 86 ± 2 | +45 ± 1 |
| CC(C)(C=C=N)N(CF)CCl | 114 ± 1 | +31 ± 1 |

C=CC1NC1=C.O=CON1CN1

| product | barrier (kcal/mol) | reaction energy (kcal/mol) |
|---|---|---|
| C=C1N/C1=C\CC(O)ON1CN1 | 48 ± 1 | 0 ± 1 |

O=C1CCOCC12C=CS2

| product | barrier (kcal/mol) | reaction energy (kcal/mol) |
|---|---|---|
| O=C1CCOC/C1=C\C=S | 31 ± 1 | -3 ± 1 |
| C=CC(=O)C1(CO)C=CS1 | 73 ± 1 | +11 ± 1 |

C#CC1=NSC(O)N1

| product | barrier (kcal/mol) | reaction energy (kcal/mol) |
|---|---|---|
| C#C/C(=N/S)NC=O | 37 ± 1 | +9 ± 1 |
| C#C/C(N)=N/SC=O | 48 ± 1 | +4 ± 1 |
| C#Cc1ncsn1.O | 48 ± 1 | -4 ± 1 |
| C#CC(=N/S)/N=C/O | 50 ± 1 | +12 ± 1 |

CC(F)N(N)C1CC1

| product | barrier (kcal/mol) | reaction energy (kcal/mol) |
|---|---|---|
| C=CCN(N)C(C)F | 69 ± 2 | -3 ± 1 |

S=CCC1CC1=S

| product | barrier (kcal/mol) | reaction energy (kcal/mol) |
|---|---|---|
| S=C1C[C@H]2C[C@H]2S1 | 34 ± 1 | -36 ± 1 |
| S=C=C[C@H]1C[C@H]1S | 44 ± 1 | -7 ± 1 |
| S=C/C=C\CC=S | 51 ± 1 | -17 ± 1 |
| S=C/C=C/CC=S | 52 ± 1 | -19 ± 1 |
| S=C1CC1/C=C/S | 58 ± 1 | 0 ± 1 |

CCC[Si](O)(CS)OC

| product | barrier (kcal/mol) | reaction energy (kcal/mol) |
|---|---|---|
| CCC.CO[Si](=O)CS | 66 ± 1 | +40 ± 1 |
| CCC[Si](=O)OC.CS | 66 ± 1 | +38 ± 1 |
| CCCC[Si](O)(S)OC | 76 ± 1 | -18 ± 1 |
| C=O.CCC[SiH](O)CS | 79 ± 1 | +54 ± 1 |
| C=C.CO[Si](C)(O)CS | 94 ± 2 | +23 ± 1 |
| CC[CH-][Si](O)(OC)[SH+]C | 96 ± 1 | +55 ± 1 |
| CCC[Si](C)(O)OCS | 105 ± 2 | -4 ± 1 |

CC(C)=C(N)S.S=C1C=CCO1

| product | barrier (kcal/mol) | reaction energy (kcal/mol) |
|---|---|---|
| CC(C)(C(N)=S)C1CCOC1=S | 18 ± 1 | -36 ± 1 |
| CC(C)(C(=N)S)C1CCOC1=S | 30 ± 1 | -23 ± 1 |
| C=C(C)C(N)S.Sc1ccco1 | 35 ± 1 | +5 ± 1 |
| CC1(C)SC2=C[C@H](CO2)[C@@]1(N)S | 47 ± 1 | +28 ± 1 |

CC#CCSC(=O)Cl

| product | barrier (kcal/mol) | reaction energy (kcal/mol) |
|---|---|---|
| C=C=C(C)OC(=S)Cl | 46 ± 1 | +22 ± 1 |
| C=C=C(C)Cl.O=C=S | 49 ± 1 | -3 ± 1 |
| C=C=C(C)SC(=O)Cl | 52 ± 1 | +1 ± 1 |
| CC#CCOC(=S)Cl | 61 ± 1 | +19 ± 1 |
| C/C(Cl)=C1\CSC1=O | 68 ± 1 | -18 ± 1 |
| CC#CCSCl.[C-]#[O+] | 69 ± 1 | +17 ± 1 |
| C=C=C=C.O=C(S)Cl | 70 ± 1 | +35 ± 1 |

CC1COBS1.ONCPCS

| product | barrier (kcal/mol) | reaction energy (kcal/mol) |
|---|---|---|
| CC1COB(SCPCNO)S1.[H][H] | 39 ± 1 | -11 ± 1 |